Isomers by computed energy, eV (electronic energies, gas phase; best shapes found; machine-learned potential, ±0.04 eV)

C[Si@H](N)O[C@@]1(CS)C=C(Br)C1  0.00
CN[SiH2]OC1(CS)C=C(Br)C1  0.92
C=C(Br)/C=C(\CS)ON[SiH2]C  3.18
C[SiH2]NOC1(CS)C=C(Br)C1  3.52

COC(=O)CSC(=O)CS(C)=O  0.00
COC(=O)CS/C([O-])=C/[S+](C)O  0.58
COC1=CSC(O)(CS(C)=O)O1  1.19
[CH2-][S+](O)CC(=O)SCC(=O)OC  1.28
COC1(O)CSC([O-])=C[S+](C)O1  1.32
[CH2-][S+]1CC(O)(SCC(=O)OC)O1  1.41